Isomers, calculated energies in kJ/mol (electronic energies, gas phase; best shapes found; from a machine-learned potential)

COC(=O)/C(=C\O)C[Si](C)(C)C  0
COC(=O)C(C=O)C[Si](C)(C)C  21 ± 4
CO[C@@]1(O)C[Si](C)(C)C[C@H]1C=O  52 ± 4

C=CC1(C)C=C(O)OCC1  0
C=CC(C)(C=C=O)CCO  70 ± 2
C[C@@H]1C(=C=O)[C@@]1(C)CCO  108 ± 2
C=CC(C)(C#CO)CCO  193 ± 2

C[C@@H]1CC[C@@H](Cl)C1  0
C=CCC(C)CCl  73 ± 2
C[C@H]1C[C@H](CCl)C1  84 ± 2

C[C@@H]1C[C@@H](C=O)C1=N  0
C[C@@H]1C[C@H](C=O)C1=N  1 ± 2
CC1CC2=C1NOC2  256 ± 2
C[C@@H]1C[C@@]12[C]NOC2  264 ± 2

C/C(O)=C(/C=O)CC#N  0
CC(=O)C(C=O)CC#N  15 ± 3
C=C1OC(=N)CC1C=O  47 ± 3
C=C(O)C(C=O)CC#N  62 ± 3
C=C1O[C@@H](O)[C@@H]1CC#N  105 ± 3
CC(=O)C1(C=O)CC1=N  155 ± 3
CC(=O)[C@@H]1C=C=N[C@H]1O  343 ± 9

N/C=C/C(O)=S  0
N=CCC(=O)S  25 ± 2
N=CCC(O)=S  32 ± 2